Loss of ethylene, calculated (gas phase, no zero-point energy; products apart; closed-shell steps only; from a machine-learned potential)

(reaction energy; kcal/mol)
CCN(SC(C)=N)C(C)NC | C=C.CNC(C)NSC(C)=N | 23.1 ± 0.8
CCN(C)COC | C=C.CNCOC | 20.5 ± 0.5
CCC(O)(C#CP)SC | C=C.CSC(O)=C=CP | 31.0 ± 0.6
CCC1(SS)N=CCN(C)N1 | C=C.CN1CCN=C(SS)N1 | 22.7 ± 0.8
CCC1SC=C1O | C=C.OC1=CSC1 | 29.0 ± 0.5
C=C(CCC)C(C)(C)[SiH3] | C=C.C=C(C)C(C)(C)[SiH3] | 24.8 ± 0.6
CC[C@@](O)(O[C@H](C)N)C(=S)Cl | C=C.CC(N)O/C(O)=C(\S)Cl | 31.7 ± 0.8
C=CC(C)(CS)C[SiH2]C | C=C.C[SiH2]C/C(C)=C\S | 20.5 ± 0.6
C=C(C)CC(=C)N(CC)OC | C=C.C=C(C)C/C(C)=N/OC | 7.6 ± 0.8
CCCN(C)C(F)=S | C=C.CN(C)C(F)=S | 28.1 ± 0.6
C=C(O)C(O)(CC)OC | C=C.CO/C(O)=C(/C)O | 32.1 ± 0.4
C=C(C)CC(=C)N(CC)OC | C=C.C=C(C)C/C(C)=N\OC | 7.8 ± 0.8